Computed reactions, easiest found (electronic energies, gas phase; products apart; from a machine-learned potential)

Reactions of CCC(C)(C)C(=S)Cl
→ C=C.CC(C)=C(S)Cl: energy change 1.34 ± 0.03 eV, barrier 2.19 ± 0.03 eV
→ CC[C@]1(C)S[C@]1(C)Cl: energy change 0.01 ± 0.02 eV, barrier 2.58 ± 0.09 eV
→ CC[C@]1(C)C[C@@]1(S)Cl: energy change 0.60 ± 0.02 eV, barrier 3.37 ± 0.09 eV
→ CC(C)=C=S.CCCl: energy change 1.16 ± 0.02 eV, barrier 3.80 ± 0.03 eV